Calculated start, saddle point and product (electronic energies, gas phase; from a machine-learned potential, ±0.6 kcal/mol)

NC([SiH3])(C=O)C(=O)S → NC([SiH3])(C=O)C(O)=S ([1,3] hydrogen shift)

15
reactant, positions in Å
N 1.301 -0.282 -1.168
C 0.218 -0.245 -0.205
Si 1.085 0.484 1.351
C -0.298 -1.619 0.143
O 0.222 -2.625 -0.273
C -0.898 0.675 -0.649
O -0.862 1.272 -1.693
S -2.243 0.855 0.514
H 1.478 -1.246 -1.425
H 1.038 0.246 -1.991
H 0.187 0.499 2.525
H 1.479 1.852 0.989
H 2.238 -0.391 1.605
H -1.157 -1.658 0.832
H -2.911 1.686 -0.294

15
transition state, 30.2 kcal/mol above the reactant
N 1.175 -0.250 -1.210
C 0.169 -0.258 -0.166
Si 1.101 0.481 1.357
C -0.283 -1.648 0.221
O 0.243 -2.636 -0.224
C -0.992 0.615 -0.435
O -1.043 1.350 -1.469
S -2.377 0.847 0.526
H 1.361 -1.208 -1.487
H 0.847 0.276 -2.009
H 0.266 0.419 2.572
H 1.404 1.873 0.998
H 2.310 -0.340 1.511
H -1.100 -1.694 0.958
H -2.205 1.675 -0.883

15
product, 2.1 kcal/mol relative to the reactant
N 1.106 -0.202 -1.184
C 0.106 -0.240 -0.129
Si 1.066 0.429 1.404
C -0.348 -1.648 0.209
O 0.237 -2.617 -0.206
C -1.065 0.660 -0.323
O -0.999 1.334 -1.475
S -2.294 0.840 0.738
H 1.431 -1.150 -1.337
H 0.710 0.146 -2.045
H 0.303 0.237 2.651
H 1.293 1.857 1.141
H 2.325 -0.331 1.444
H -1.215 -1.717 0.882
H -1.781 1.903 -1.509

Bond lengths, start to saddle to product (Å; atoms in order): S8–H15 1.34, 1.64, 2.54; O7–H15 2.51, 1.34, 0.97